Calculated reaction energies (gas phase, electronic energies; reactants and products apart; ±2 kJ/mol)

reaction, reaction energy (kJ/mol)
C=C1CCC1(Cl)CO>>C=O.CC1=C(Cl)CC1  92
C=C1CCC1(Cl)CO>>C[C@]12CC[C@@]1(Cl)CO2  25
C=C1CCC1(Cl)CO>>Cl[C@]12CC[C@@H]1COC2  71
C=C1CCC1(Cl)CO>>C=C1CCC1Cl.C=O  98
C=CC(C)N=O.CC(C)c1cocn1>>CC(C)=C1N=CO[C@H]1CC[C@@H](C)N=O  -77
C=C=C/N=N\CCO>>C=C/C=N\N=C\CO  -132
C=C=C/N=N\CCO>>C=C1C=NN1CCO  -56
C=C=C/N=N\CCO>>C=C=CNN=C.C=O  60
C=C=C/N=N\CCO>>C=C1CN=NCCO1  -95
C=C=C/N=N\CCO>>CC1=CN1/N=C/CO  74
C=C=C/N=N\CCO>>C=N/N=C\C(=C)CO  -120
C=C=C/N=N\CCO>>C=C1C=NNCC1O  -202
C=C(C)C1NC=C1N>>C=C(C)/C=C(\N)C=N  -116
C=C(C)C1NC=C1N>>C=C(C)/C=C(/N)C=N  -98
C=C(C)C1NC=C1N>>CC(C)=CNC=C=N  -6
C=C(C)C1NC=C1N>>CC1(C)C2C(N)=CN21  58
C=C(C)C1NC=C1N>>C=C(C)CNC=C=N  11
C=C(C)C1NC=C1N>>C=C(C)/C=[NH+]/[CH-]C=N  -10
COC(C)=C=C=CCl>>C=O.CC#C/C=C/Cl  20
COC(C)=C=C=CCl>>C=O.CC#C/C=C\Cl  18
COC(C)=C=C=CCl>>C=C(C#CCCl)OC  -15
O=C/C(S)=N\O.ON1SC1S>>O/N=C(/S)[C@H](O)ON1S[C@@H]1S  -50